Addition: 15 computed examples (gas phase, electronic energies; relative to separate molecules; closed-shell steps only)

(reaction energy, barrier; kcal/mol)
- BC.C#CCOC → CB/C=C/COC: -51 ± 1, -1 ± 1
- Br.C#CC(C)=O → CC(O)=C=CBr: -11 ± 1, 16 ± 1
- C#CN(C)C.c1c[nH]cn1 → C=C(N(C)C)n1ccnc1: -42 ± 1, 22 ± 1
- C#CP(C)C.C=CO → CP(C)/C=C/CC=O: -41 ± 1, 24 ± 1
- NC(N)C[SiH3].[C-]#[N+]C(=S)SC → CS/C(S)=N/[C]NC(N)C[SiH3]: -6 ± 1, 28 ± 1
- BO.C#CC=O → BOC=C=CO: -7 ± 1, 38 ± 1
- C#CS(C)(=O)=O.C#N → CS(=O)(O)=C=CC#N: +2 ± 1, 40 ± 1
- C#CBr.C=C/C=C/OC → C=C=CC(OC)C(=C)Br: -27 ± 1, 44 ± 1
- C#CC(F)F.Cl → C=C(Cl)C(F)F: -34 ± 1, 47 ± 1
- C#CCC#C.CCO → C#CC/C=C/OCC: -34 ± 1, 47 ± 1
- C#CC#CC.NO → CC#C/C=C/ON: -30 ± 1, 48 ± 1
- C#CC(N)=O.C=CO → C=C(O)C=C=C(N)O: -10 ± 1, 50 ± 1
- C#CC(F)F.F → C=C(F)C(F)F: -29 ± 1, 51 ± 1
- C#CC.NO → C/C=C/ON: -29 ± 1, 53 ± 1
- C#CC#N.NO → C=C(C#N)NO: -37 ± 1, 70 ± 2